Calculated reactions, lowest barriers found (gas phase, electronic energies; products apart; closed-shell steps only; from a machine-learned potential)

From CSCC(C)OC(C)(C)N
* CC(C)=N.CSCC(C)O, activation energy 51 ± 1 kcal/mol, ΔE = +12 ± 1 kcal/mol
* C=C(C)N.CSCC(C)O, activation energy 56 ± 1 kcal/mol, ΔE = +16 ± 1 kcal/mol
* C=C(C)OC(C)CSC.N, activation energy 80 ± 1 kcal/mol, ΔE = +21 ± 1 kcal/mol  (loss of ammonia)
* C.CSCC(C)OC(C)=N, activation energy 94 ± 1 kcal/mol, ΔE = +6 ± 1 kcal/mol  (loss of methane)


From C=C1SNCC1C
* CC(=S)C(C)C=N, activation energy 71 ± 2 kcal/mol, ΔE = -1 ± 1 kcal/mol
* C=C1S[NH2+]C[C-]1C, activation energy 72 ± 1 kcal/mol, ΔE = +62 ± 1 kcal/mol  (hydrogen shift)
* C=NS/C(C)=C/C, activation energy 80 ± 1 kcal/mol, ΔE = +13 ± 1 kcal/mol
* C=NS/C(C)=C\C, activation energy 80 ± 2 kcal/mol, ΔE = +12 ± 1 kcal/mol
* C=C1[SH+]NC[C-]1C, activation energy 81 ± 1 kcal/mol, ΔE = +72 ± 1 kcal/mol  (hydrogen shift)
* C[C@@H]1CN2S[C@]12C, activation energy 90 ± 1 kcal/mol, ΔE = +22 ± 1 kcal/mol
* C[C@@H]1CN2S[C@@]12C, activation energy 91 ± 1 kcal/mol, ΔE = +22 ± 1 kcal/mol
* C=NSC(=C)CC, activation energy 106 ± 1 kcal/mol, ΔE = +14 ± 1 kcal/mol


From CCOC1=C(O)CCC1
* C=C.O=C1CCCC1O, activation energy 45 ± 1 kcal/mol, ΔE = +8 ± 1 kcal/mol  (loss of ethylene)
* CCCC(=C=O)OCC, activation energy 91 ± 1 kcal/mol, ΔE = +21 ± 1 kcal/mol


From CSC1(F)[C@@H](C)O[C@@H]1C
* C=C[C@](F)(SC)[C@@H](C)O, activation energy 65 ± 1 kcal/mol, ΔE = -5 ± 1 kcal/mol
* C=C[C@@](F)(SC)[C@@H](C)O, activation energy 66 ± 1 kcal/mol, ΔE = -5 ± 1 kcal/mol